Computed barriers for different R in [R]C1CS1 with methoxide (gas phase, no zero-point energy; relative to the pair in contact; lowest routes found; machine-learned potential, ±0.03 eV)

R = cyclopropyl: C1CC1C1CS1.C[O-] → C=CC1CC1.CO[S-]

barrier, eV
C1CS1.C[O-] → C=C.CO[S-]: 0.45
C#CC1CS1.C[O-] → C#CC=C.CO[S-]: 0.48
C1CC(C2CS2)C1.C[O-] → C=CC1CCC1.CO[S-]: 0.50
C1CC1C1CS1.C[O-] → C=CC1CC1.CO[S-]: 0.60
C1O[C@@H]1[C@@H]1CS1.C[O-] → C=CC1CO1.CO[S-]: 0.63
CC(C)C1CS1.C[O-] → C=CC(C)C.CO[S-]: 0.65